Computed reactions, easiest found (electronic energies, gas phase; reactants and products apart; from a machine-learned potential)

reactant: C=C(NN)/C(O)=N\C
product: C=C(NN)C(=O)NC
barrier: 1.43 ± 0.02 eV
reaction energy: -0.56 ± 0.02 eV

* * *

reactant: CSC1(C)CCP1
product: C=C(CCP)SC
barrier: 2.18 ± 0.09 eV
reaction energy: 0.23 ± 0.02 eV

reactant: CSC1(C)CCP1
product: C=C.CSC(C)=P
barrier: 2.82 ± 0.09 eV
reaction energy: 1.26 ± 0.02 eV

reactant: CSC1(C)CCP1
product: CC1=PCC1.CS
barrier: 2.89 ± 0.02 eV
reaction energy: 0.93 ± 0.02 eV

* * *

reactant: CC(=S)CC(=S)S
product: C=C(C)S.S=C=S
barrier: 1.15 ± 0.02 eV
reaction energy: -0.06 ± 0.02 eV

reactant: CC(=S)CC(=S)S
product: CC1(S)CC(=S)S1
barrier: 1.32 ± 0.03 eV
reaction energy: -0.15 ± 0.02 eV

reactant: CC(=S)CC(=S)S
product: CC1(S)C=C(S)S1
barrier: 2.13 ± 0.02 eV
reaction energy: 0.44 ± 0.02 eV

reactant: CC(=S)CC(=S)S
product: CC(=S)C=C(S)S
barrier: 2.34 ± 0.02 eV
reaction energy: 0.02 ± 0.02 eV

reactant: CC(=S)CC(=S)S
product: C=C1CC(S)SS1
barrier: 2.73 ± 0.02 eV
reaction energy: -0.30 ± 0.02 eV

* * *

reactant: C#CC(=S)CO.C/C=C(\Cl)SC
product: C=C=C(CO)S[S+](C)[C-](Cl)C=C
barrier: 1.17 ± 0.04 eV
reaction energy: 0.45 ± 0.04 eV

* * *

reactant: OCSN(S)S
product: OC[SH+]N([S-])S
barrier: 1.60 ± 0.02 eV
reaction energy: 1.36 ± 0.02 eV

reactant: OCSN(S)S
product: OCSN=S.S
barrier: 1.69 ± 0.09 eV
reaction energy: 0.18 ± 0.09 eV

reactant: OCSN(S)S
product: C=O.SN(S)S
barrier: 2.45 ± 0.02 eV
reaction energy: 0.91 ± 0.02 eV

* * *

reactant: CCON(C[SiH3])CCC(O)=S
product: CCON(C[SiH3])CCC(=O)S
barrier: 1.28 ± 0.03 eV
reaction energy: -0.08 ± 0.03 eV

reactant: CCON(C[SiH3])CCC(O)=S
product: CCO.OC(=S)CC/N=C\[SiH3]
barrier: 2.51 ± 0.03 eV
reaction energy: -0.58 ± 0.03 eV

reactant: CCON(C[SiH3])CCC(O)=S
product: CCO.OC(=S)CC/N=C/[SiH3]
barrier: 2.68 ± 0.03 eV
reaction energy: -0.63 ± 0.03 eV

reactant: CCON(C[SiH3])CCC(O)=S
product: CCO.OC(=S)C/C=N/C[SiH3]
barrier: 2.69 ± 0.03 eV
reaction energy: -0.79 ± 0.03 eV

reactant: CCON(C[SiH3])CCC(O)=S
product: CCO[NH+](C[SiH2-])CCC(O)=S
barrier: 2.75 ± 0.03 eV
reaction energy: 2.21 ± 0.04 eV

reactant: CCON(C[SiH3])CCC(O)=S
product: CCON(C[SiH3])C/C=C(/O)S
barrier: 3.04 ± 0.03 eV
reaction energy: 0.71 ± 0.03 eV

reactant: CCON(C[SiH3])CCC(O)=S
product: CC=O.OC(=S)CCNC[SiH3]
barrier: 3.11 ± 0.03 eV
reaction energy: -0.92 ± 0.03 eV